Computed activation energies (gas phase, electronic energies; closed-shell steps only)

reaction, barrier (kcal/mol)
CCCONC>>C=N.CCCO,59.0 ± 0.4
CCCONC>>CCC[NH+](C)[O-],74.5 ± 0.5
OC[C@]12CN[C@H]1S2>>N=CC1(CO)CS1,40.1 ± 0.5
OC[C@]12CN[C@H]1S2>>OCC1NCC1=S,45.1 ± 0.5
OC[C@]12CN[C@H]1S2>>OCC1=[S+][CH-]NC1,47.3 ± 2.1
OC[C@]12CN[C@H]1S2>>OCC1(S)C=NC1,55.3 ± 0.5
OC[C@]12CN[C@H]1S2>>OCC1=CNC1S,67.6 ± 0.5
OC[C@]12CN[C@H]1S2>>O[C@]12CN[C@H]1SC2,71.6 ± 0.5